Computed activation energies (gas phase, electronic energies; relative to the pair in contact; ±3 kJ/mol)

# C[C+](C)C.O=C(O)CC(F)(F)F
* CC(C)COC(=[OH+])CC(F)(F)F, barrier 95 kJ/mol  (addition)

# C=[O+]C.CSCC(=O)O
* COC[S+](C)CC(=O)O, barrier 27 kJ/mol  (addition)
* COC[S+](C)C.O=C=O, barrier 342 kJ/mol